Easiest reactions found, calculated (electronic energies, gas phase; reactants and products apart; ±0.6 kcal/mol)

reactant: BNC=O.C/N=N/S
product: C/[NH+]=N/S[BH2-]NC=O
barrier: 21.6 kcal/mol
reaction energy: -26.2 kcal/mol

reactant: BNC=O.C/N=N/S
product: B/N=C/O.C/N=N/S
barrier: 25.3 kcal/mol
reaction energy: +21.1 kcal/mol